Ring closure (ring of 6), calculated (electronic energies, gas phase; closed-shell steps only; ±0.7 kcal/mol)

(reaction energy; kcal/mol)
C=C(N)/C=C(/C)C(=S)CCl | CC1=C(CCl)SCC(N)=C1 | -20
CC(C)(N)OCOC=S | CC1(C)[NH2+]C([S-])OCO1 | 14
C=C/C(NC)=C(/Cl)C(F)=S | CNC1=CCSC(F)=C1Cl | -8
C#CCCC(C)([O-])OC | COC1(C)CC[C-]=CO1 | 14
C/C=N/C(C)=C=C=C=N | CC1=NC(C)C(=N)C#C1 | 1
COC(C)([O-])Cc1ccco1 | CO[C@@]1(C)CC2=C[CH-][C@H](O2)O1 | 50
CO[C@@]([O-])(Cc1cccs1)C[C@@H]1CO1 | CO[C@]1(C[C@@H]2CO2)CC2=C[CH-][C@@H](O1)S2 | 56